Calculated barriers for different R in [R]CC(O)C(C)C (loss of water) (gas phase, no zero-point energy; products apart; closed-shell steps only; lowest routes found; from a machine-learned potential, ±0.017 eV)

R = carboxymethyl: CC(C)C(O)CCC(=O)O → CC(C)/C=C/CC(=O)O.O

barrier relative to R = H, reaction energy (eV)
methoxycarbonyl: -0.25, 0.60
acetamido: -0.16, 0.50
tert-butyl: -0.02, 0.47
H: 0.00, 0.64
carboxymethyl: 0.15, 0.58
(R = H: 2.98 eV)